Partners for C1=C(Oc2ccccc2)CC1: lowest calculated barriers found (electronic energies, gas phase; relative to separate molecules; machine-learned potential, ±0.8 kcal/mol)

- phosphaethene → CPC1CC=C1Oc1ccccc1 (barrier 13.8 kcal/mol, reaction energy -30.8 kcal/mol)
- hydrogen chloride → ClC1(Oc2ccccc2)CCC1 (barrier 15.2 kcal/mol, reaction energy -23.0 kcal/mol)
- formonitrile oxide → C1=NO[C@@H]2CC[C@]12Oc1ccccc1 (barrier 16.7 kcal/mol, reaction energy -48.3 kcal/mol)
- cyclopentadiene → C1=C[C@H]2C[C@@H]1[C@@H]1CC[C@]21Oc1ccccc1 (barrier 19.9 kcal/mol, reaction energy -32.6 kcal/mol)
- hydrogen sulfide → SC1(Oc2ccccc2)CCC1 (barrier 34.5 kcal/mol, reaction energy -23.8 kcal/mol)
- phosphine → PC1(Oc2ccccc2)CCC1 (barrier 43.8 kcal/mol, reaction energy -25.4 kcal/mol)